Isomers by computed energy, kcal/mol (electronic energies, gas phase; best shapes found; from a machine-learned potential, ±0.7 kcal/mol)

| isomer | energy |
|---|---|
| C=C1C(N)CC(=O)CC1(C)C | 0 |
| C=C1CC(N)C(=C(C)C)CO1 | 22 |
| C=C(C)OCC(C=N)=C(C)C | 32 |
| C#CCC(N)C(CO)=C(C)C | 49 |
| C=C=CC(N)C(CO)=C(C)C | 50 |

| isomer | energy |
|---|---|
| NC(O)C/C=C/C=O | 0 |
| N[C@H]1C[C@@H]2OC[C@@H]2O1 | 14 |
| N[C@H](O)C[C@H]1C=CO1 | 26 |

| isomer | energy |
|---|---|
| COC1NCCC1=O | 0 |
| COC1NCC=C1O | 10 |
| CO/C=N\CCC=O | 12 |
| COC1=C(O)CCN1 | 14 |
| C=NC(OC)C(C)=O | 15 |
| C=NC(OC)C(=C)O | 24 |
| CO[C@H]1N2CC[C@@]12O | 41 |

| isomer | energy |
|---|---|
| NC[C@@]12CCC[C@@H]1N=NN2 | 0 |
| [N-]=[N+]=N[C@H]1CCC[C@@H]1CN | 11 |
| N=N/N=C1\CCCC1CN | 18 |
| N=N/N=C1/CCCC1CN | 20 |

| isomer | energy |
|---|---|
| O=P(O)(O)OCC1CCCC1 | 0 |
| O=P(O)(O)[C@H]1CCC[C@@H]1CO | 11 |
| OP1(O)(O)OCC2CCCC21 | 22 |

| isomer | energy |
|---|---|
| CC(=N)C1(CBr)CCOC1 | 0 |
| C=C(N)C1(CBr)CCOC1 | 3 |
| C=CC(CO)(CBr)C(=C)N | 14 |
| [CH-]=C([NH3+])C1(CBr)CCOC1 | 72 |